[R][SiH2]Cl with acetylium: calculated barriers for 8 substituents R (electronic energies, gas phase; relative to the pair in contact; lowest routes found; ±1.9 kJ/mol)

R = propynyl: CC#C[SiH2]Cl.CC#[O+] → CC#C[SiH2]/[O+]=C(/C)Cl

R,barrier relative to R = H / kJ/mol,reaction energy / kJ/mol
amino,-36,-35
4-fluorophenyl,-25,-33
tert-butyl,-15,-28
silyl,-13,-24
mercapto,-13,-27
propynyl,-2,-19
H,0,-19
chloromethyl,6,-24
(R = H: 95 kJ/mol)